Easiest reactions found, calculated (electronic energies, gas phase; reactants and products apart; closed-shell steps only)

Reactant: NCC1N=C=CCC1=O
Product: N#C[C@H]1CC(=O)[C@@H]1CN
Barrier: 31 ± 2 kcal/mol
Reaction energy: -39 ± 1 kcal/mol

Reactant: NCC1N=C=CCC1=O
Product: O=C1CC=C2NCC1N2
Barrier: 48 ± 1 kcal/mol
Reaction energy: -10 ± 1 kcal/mol

Reactant: NCC1N=C=CCC1=O
Product: NCC1N=C=CC=C1O
Barrier: 73 ± 1 kcal/mol
Reaction energy: +10 ± 1 kcal/mol

Reactant: C=C(CS)NO.OC(Cl)CCCl
Product: C[C@](CS)(NO)O[C@@H](Cl)CCCl
Barrier: 35 ± 1 kcal/mol
Reaction energy: -18 ± 1 kcal/mol

Reactant: C=C(CS)NO.OC(Cl)CCCl
Product: ON[C@H](CS)CO[C@@H](Cl)CCCl
Barrier: 62 ± 1 kcal/mol
Reaction energy: -10 ± 1 kcal/mol

Reactant: C=C(CS)NO.OC(Cl)CCCl
Product: ON[C@H](CS)CO[C@H](Cl)CCCl
Barrier: 63 ± 1 kcal/mol
Reaction energy: -13 ± 1 kcal/mol

Reactant: C=C1CCOC(CCS)N1
Product: C=C(CCO)NC1CCS1
Barrier: 47 ± 1 kcal/mol
Reaction energy: +13 ± 1 kcal/mol

Reactant: C=C1CCOC(CCS)N1
Product: C=C(CCO)/N=C/CCS
Barrier: 65 ± 1 kcal/mol
Reaction energy: +11 ± 1 kcal/mol

Reactant: C=C1CCOC(CCS)N1
Product: C=C1CCOC(C)N1.C=S
Barrier: 85 ± 1 kcal/mol
Reaction energy: +26 ± 1 kcal/mol

Reactant: C=C1CCOC(CCS)N1
Product: C=C1CCOC=N1.CCS
Barrier: 89 ± 1 kcal/mol
Reaction energy: +12 ± 1 kcal/mol

Reactant: C=P.c1ccc(-c2ccncc2)cc1
Product: C1=CC2=C3C=CN=C[C@H]3PC[C@H]2C=C1
Barrier: 28 ± 1 kcal/mol
Reaction energy: +8 ± 1 kcal/mol

Reactant: Cc1ccc(CC(=O)/N=C/[SiH3])cc1
Product: Cc1ccc(CC=O)cc1.N#C[SiH3]
Barrier: 69 ± 1 kcal/mol
Reaction energy: +2 ± 1 kcal/mol

Reactant: CCC(=C=CF)N(C)C
Product: C#C/C(=C\C)N(C)C.F
Barrier: 46 ± 1 kcal/mol
Reaction energy: +10 ± 1 kcal/mol

Reactant: CCC(=C=CF)N(C)C
Product: C/C=C(/[C-]=C/F)[NH+](C)C
Barrier: 72 ± 1 kcal/mol
Reaction energy: +46 ± 1 kcal/mol

Reactant: B[C@](C)(C(=C)O)[C@@H](C)NS
Product: B[C@](C)(C(C)=O)[C@@H](C)NS
Barrier: 54 ± 1 kcal/mol
Reaction energy: -14 ± 1 kcal/mol

Reactant: C[C@H]1CC[C@]1(C)ON=O
Product: CC(=O)CCC(C)N=O
Barrier: 42 ± 1 kcal/mol
Reaction energy: -21 ± 1 kcal/mol

Reactant: C[C@H]1CC[C@]1(C)ON=O
Product: CC(=O)C(C)CCN=O
Barrier: 43 ± 1 kcal/mol
Reaction energy: -20 ± 1 kcal/mol

Reactant: C[C@H]1CC[C@]1(C)ON=O
Product: CC1=C(C)CC1.O=NO
Barrier: 54 ± 1 kcal/mol
Reaction energy: +20 ± 1 kcal/mol

Reactant: C[C@H]1CC[C@]1(C)ON=O
Product: C=C1CCC1C.O=NO
Barrier: 55 ± 1 kcal/mol
Reaction energy: +23 ± 1 kcal/mol

Reactant: C[C@H]1CC[C@]1(C)ON=O
Product: CC1=CCC1C.O=NO
Barrier: 63 ± 1 kcal/mol
Reaction energy: +22 ± 1 kcal/mol